Addition, calculated reaction energy (gas phase, no zero-point energy; relative to separate molecules; closed-shell steps only; from a machine-learned potential)

(reaction energy; kJ/mol)
CBC.N#CC[SiH3]>>CB(C)N=CC[SiH3]  -146 ± 2
C=C/C=C/OC.N#CCc1cccs1>>CO/C=C/[C@@H](C)[C@H]1C=CS/C1=C/C#N  -37 ± 4
Cl.N#CCC1CC1>>N=C(Cl)CC1CC1  -16 ± 2
ClC1N=N1.N/C=C\OCBr>>NCC(OCBr)N1N=C1Cl  -11 ± 3
C#N.CC#CCC#N>>C=C=C(CC#N)N=C  -7 ± 2
C=C/C=C\OC.N#CCF>>CO/C=C\C(C)N=C=CF  49 ± 3
C1=CCC=C1.CC#N>>C=C=NC1C=CCC1  53 ± 2
CC(=N)C#CBr.N[C@@H]1N[C@H]2C[C@@H]12>>C[C@](N)(C#CBr)N[C@@H]1N[C@H]2C[C@@H]12  -33 ± 4
N#CCC(F)F.c1ccoc1>>FC(F)C=C=NC1CC=CO1  79 ± 3
CS(=O)CC#N.NO>>CS(=O)CC(=N)ON  -58 ± 2
N#CCCCO.[SiH4]>>OCCC/C=N/[SiH3]  -82 ± 2
C=C(C)CC#N.[SiH4]>>CC(C)([SiH3])CC#N  -117 ± 2
N#CCc1ccc(C(F)(F)F)cc1.NO>>N#CCC1=CC=C(C(F)(F)F)CC1NO  45 ± 4
N#CCc1ccc(F)cc1.O>>N#CCC1=CCC(O)(F)C=C1  47 ± 3
CBC.CC#N>>CBCC(C)=N  -20 ± 2